Isomers by computed energy, kcal/mol (electronic energies, gas phase; best shapes found; ±0.6 kcal/mol)

C=C1SCCNC1C  0.0
C[C@@H]1NCC[C@]12CS2  0.0
C=CNC(C)C(C)=S  9.7
C/C=C(\C)SCC=N  9.7
C=CSCC/N=C/C  13.8